Substituent effects on [R]CC(O)(CN)OC (loss of methanol), computed (gas phase, no zero-point energy; products apart; lowest routes found; machine-learned potential, ±0.7 kcal/mol)

R = trifluoromethoxy: COC(O)(CN)COC(F)(F)F → CO.NCC(=O)COC(F)(F)F

| R | barrier (kcal/mol) | reaction energy (kcal/mol) |
|---|---|---|
| methylsulfonyl | 45.2 | 12.1 |
| dimethylamino | 47.1 | 13.9 |
| cyclopropyl | 47.2 | 14.0 |
| trifluoromethoxy | 47.7 | 17.8 |
| H | 46.9 | 14.5 |
| aminomethyl | 47.2 | 13.4 |
| methylsulfinyl | 47.6 | 15.5 |
| hydroxy | 43.6 | 13.2 |